O=CC1=CCC1 with 7 partners: lowest computed barriers found (electronic energies, gas phase; relative to separate molecules; machine-learned potential)

| partner | products | barrier (eV) | reaction energy (eV) |
|---|---|---|---|
| cyclopentadiene | O=C[C@]12CC[C@H]1[C@H]1C=C[C@@H]2C1 | 0.53 ± 0.02 | -1.29 ± 0.02 |
| pyrrole | O=C[C@]12CC[C@H]1[C@@H]1C=C[C@H]2N1 | 0.89 ± 0.03 | -0.41 ± 0.03 |
| aniline | O/C=C1/CCC1Nc1ccccc1 | 0.91 ± 0.04 | -0.60 ± 0.04 |
| hydrazine | NNC(O)C1=CCC1 | 1.34 ± 0.02 | -0.60 ± 0.02 |
| furan | O=C[C@]12CC[C@H]1[C@@H]1C=C[C@H]2O1 | 0.77 ± 0.02 | -0.77 ± 0.02 |
| dimethylborane | CB(C)C1(C=O)CCC1 | 0.21 ± 0.03 | -1.54 ± 0.03 |
| hydrogen fluoride | OC(F)C1=CCC1 | 1.49 ± 0.02 | -0.33 ± 0.02 |